Calculated reactions, lowest barriers found (gas phase, no zero-point energy; relative to separate molecules; closed-shell steps only; from a machine-learned potential, ±0.8 kcal/mol)

Reactions of CC(=S)C1=NC(=N)N(N)C1

| product | reaction energy (kcal/mol) | barrier (kcal/mol) | kind |
|---|---|---|---|
| CC(=S)c1cn(N)c(N)n1 | -14.9 | 56.7 |  |
| CC(=S)C(/C=N/N)N=C=N | 20.0 | 57.1 |  |
| CC(=S)/C(CNN)=N/C#N | 23.5 | 89.4 |  |

Reactions of NO/C(F)=C/O.O/C=C\C1NO1

| product | reaction energy (kcal/mol) | barrier (kcal/mol) | kind |
|---|---|---|---|
| NO[C@](F)(C=O)[C@H](O)C[C@@H]1NO1 | -31.5 | 31.6 | addition |
| NO/C(F)=C/O[C@H](O)C[C@@H]1NO1 | -13.8 | 45.2 | addition |

Reactions of CN1SC([O-])=C=[S+]1.NO[SiH2]CBr

| product | reaction energy (kcal/mol) | barrier (kcal/mol) | kind |
|---|---|---|---|
| CN1SC(=O)[C@H]([Si@H](CBr)ON)S1 | -65.2 | 7.4 | addition |